Calculated relative energies of isomers, eV (gas phase, electronic energies; best shapes found; ±0.03 eV)

CC#CC(=N)OCOC < CC#C/C(CO)=N\OC < CC#C/C(CO)=N/OC < C=C=C=C(CO)NOC < CC#CC1(NOC)CO1 < C=[O+][C-](C#CC)NOC
0.00, 1.24, 1.30, 2.25, 2.39, 4.00